Computed barriers and reaction energies (gas phase, electronic energies; relative to separate molecules; products apart, ions in contact; closed-shell steps only)

C=CC1=C(C)[C:1]([NH2:2])([Cl:3])C(=O)O1 → C=CC1=C(C)[C:1](=[NH:2])C(=O)O1.[ClH:3] (loss of hydrogen chloride): broken C1–Cl3, N2–H4; formed Cl3–H4; ΔE 10 ± 1 kcal/mol; Ea = 22 ± 1 kcal/mol

C[C:2]1=C(C=[CH2:1])OC(=O)C1(N)Cl → C[C@@:2]12C(=C[CH2:1]1)OC(=O)[C@@]2(N)Cl (ring closure (ring of 4)): formed C1–C2; ΔE 26 ± 1 kcal/mol; Ea = 59 ± 1 kcal/mol

C[C:2]1=C(C=[CH2:1])OC(=O)C1(Cl)[NH2:3] → C[C@@:2]12/C(=C/[CH3:1])OC(=O)[C@]1(Cl)[NH:3]2 (rearrangement): broken N3–H4; formed C1–H4, C2–N3; ΔE 16 ± 1 kcal/mol; Ea = 88 ± 1 kcal/mol

C[C:2]1=C(C=[CH2:1])OC(=O)C1(Cl)[NH2:3] → C[C@@:2]12/C(=C\[CH3:1])OC(=O)[C@]1(Cl)[NH:3]2 (rearrangement): broken N3–H4; formed C1–H4, C2–N3; ΔE 18 ± 1 kcal/mol; Ea = 93 ± 1 kcal/mol

O[C:1]1(F)N[S:2]1 → O/[C:1](F)=[NH+]\[S-:2] (ring opening): broken C1–S2; ΔE -11 ± 1 kcal/mol; Ea = 17 ± 1 kcal/mol

F[C:2]1([OH:1])N[S:3]1 → F[C:2](N[SH:3])=[O:1] (rearrangement): broken O1–H4, C2–S3; formed S3–H4; ΔE -32 ± 1 kcal/mol; Ea = 29 ± 1 kcal/mol

F[C:2]1([OH:1])[NH:3][S:4]1 → F[C:2](=[O:1])[NH2+:3][S-:4] (rearrangement): broken O1–H5, C2–S4; formed N3–H5; ΔE 0 ± 1 kcal/mol; Ea = 44 ± 1 kcal/mol

N1S[C:2]1([OH:1])[F:3] → N1S[C:2]1=[O:1].[FH:3] (loss of hydrogen fluoride): broken O1–H4, C2–F3; formed F3–H4; ΔE 5 ± 1 kcal/mol; Ea = 45 ± 1 kcal/mol

C[NH:2][C@@H]1[C@@H]2C[C@@H]21.ClC#CC=[CH2:1] → C[NH+:2](C1C2CC21)[CH2:1]C=C=[C-]Cl (addition): formed C1–N2; ΔE 24 ± 1 kcal/mol; Ea = 28 ± 1 kcal/mol

C/[C:1](=[O+]\[CH2:2][O:3][CH3:4])B(O)O → C[CH:1]([O+]=[CH2:2])B(O)O.[O:3]=[CH2:4] (loss of formaldehyde): broken C2–O3, C4–H5; formed C1–H5; ΔE 17 ± 1 kcal/mol; Ea = 25 ± 1 kcal/mol

C/[C:1](=[O+]\CO[CH3:2])B(O)O → C[CH:1](OC[O+]=[CH2:2])B(O)O ([1,5] hydrogen shift): broken C2–H3; formed C1–H3; ΔE 11 ± 1 kcal/mol; Ea = 28 ± 1 kcal/mol

COC/[O+:2]=[C:1](\C)B(O)[OH:3] → COC[OH+:2][C:1]1(C)B(O)[O:3]1 (rearrangement): broken O3–H4; formed C1–O3, O2–H4; ΔE 46 ± 1 kcal/mol; Ea = 70 ± 1 kcal/mol

C#C[C:1](C(=O)CS[SH:3])=[S:2] → C#C[C:1]1([SH:2])C(=O)CS[S:3]1 (rearrangement): broken S3–H4; formed C1–S3, S2–H4; ΔE -11 ± 1 kcal/mol; Ea = 29 ± 1 kcal/mol

O=C(CS[SH:3])C(C#[CH:1])=[S:2] → O=C1CS[S:3][CH:1]=C=C1[SH:2] (rearrangement): broken S3–H4; formed C1–S3, S2–H4; ΔE -17 ± 1 kcal/mol; Ea = 31 ± 1 kcal/mol

C#CC(C(CS[SH:3])=[O:2])=[S:1] → C#CC1=C([OH:2])CS[S:3][S:1]1 (rearrangement): broken S3–H4; formed S1–S3, O2–H4; ΔE -18 ± 1 kcal/mol; Ea = 39 ± 1 kcal/mol

S=C(C#[CH:1])C(CSS)=[O:2] → [S-]C1=C=[CH:1][O+:2]=C1CSS (ring closure (ring of 5)): formed C1–O2; ΔE 33 ± 2 kcal/mol; Ea = 46 ± 2 kcal/mol

O=[C:3]([C:2](=S)C#[CH:1])[CH2:4]SS → O=[C:3]=[CH:4]SS.S=[C:2]=C=[CH2:1] (fragmentation): broken C2–C3, C4–H5; formed C1–H5; ΔE 24 ± 1 kcal/mol; Ea = 65 ± 1 kcal/mol

C[N:1]1SCC(S)=C(Cl)[O:2]1 → C/[N:1]=[S+]/C/C(S)=C(/Cl)[O-:2] (ring opening): broken N1–O2; ΔE -13 ± 1 kcal/mol; Ea = 8 ± 1 kcal/mol

Cl/C=[C:3]1/C(=[O:1])N=C=[N:2]1 → Cl/C=[C:3]1\C(=N/C#[N:2])[O:1]1 ([1,5] shift of a group): broken N2–C3; formed O1–C3; ΔE -3 ± 1 kcal/mol; Ea = 25 ± 1 kcal/mol

C1CC([OH:2])=C(N=[CH2:1])S1 → C1CC(=[O:2])/C(=N\[CH3:1])S1 ([1,5] hydrogen shift): broken O2–H3; formed C1–H3; ΔE -5 ± 1 kcal/mol; Ea = 34 ± 1 kcal/mol

C=N[C:1]1=[C:2](O)[CH2:3]CS1 → C=N[C@@:1]12SC[C@@H:3]1[C@@H:2]2O (rearrangement): broken C3–H4; formed C1–C3, C2–H4; ΔE 33 ± 1 kcal/mol; Ea = 82 ± 2 kcal/mol

C=NC1=C(O)[CH2:1][CH2:2][S:3]1 → C=NC(/C(O)=[CH:1]\[CH3:2])=[S:3] (rearrangement): broken C1–H4, C2–S3; formed C2–H4; ΔE 13 ± 1 kcal/mol; Ea = 85 ± 1 kcal/mol

OC1=C(N=[CH2:1])SC[CH2:2]1 → OC1=[CH:2]CS/C1=N\[CH3:1] ([1,5] hydrogen shift): broken C2–H3; formed C1–H3; ΔE -11 ± 1 kcal/mol; Ea = 90 ± 1 kcal/mol

NCC1CBC(=O)C([OH:2])=[CH:1]1 → NCC1CBC(=O)C(=[O:2])[CH2:1]1 ([1,3] hydrogen shift): broken O2–H3; formed C1–H3; ΔE 5 ± 1 kcal/mol; Ea = 73 ± 1 kcal/mol

N[CH2:1]C1C=C(O)[C:2](=[O:3])BC1 → N[C@H:1]1[C@H]2C=C(O)[C@:2]1([OH:3])BC2 (rearrangement): broken C1–H4; formed C1–C2, O3–H4; ΔE 4 ± 1 kcal/mol; Ea = 82 ± 2 kcal/mol

CC(Cl)/C(=[CH:1]/C)[O:2][CH2:3][CH3:4] → CC(Cl)C([CH2:1]C)=[O:2].[CH2:3]=[CH2:4] (loss of ethylene): broken O2–C3, C4–H5; formed C1–H5; ΔE 5 ± 1 kcal/mol; Ea = 46 ± 1 kcal/mol

C/C=C(\OCC)[CH:1]([CH3:2])[Cl:3] → C/C=C(\OCC)[CH:1]=[CH2:2].[ClH:3] (loss of hydrogen chloride): broken C1–Cl3, C2–H4; formed Cl3–H4; ΔE 16 ± 1 kcal/mol; Ea = 47 ± 1 kcal/mol

CC(Cl)/C(=[CH:1]/C)[O:2][CH2:3]C → C[C@@H](Cl)C([C@H:1](C)[CH2:3]C)=[O:2] ([1,3] shift of a group): broken O2–C3; formed C1–C3; ΔE -21 ± 1 kcal/mol; Ea = 76 ± 2 kcal/mol

C/C=[C:1](\[O:2]CC)[CH:3](C)Cl → CC=[C:1]=[C:3](C)Cl.CC[OH:2] (loss of ethanol): broken C1–O2, C3–H4; formed O2–H4; ΔE 30 ± 1 kcal/mol; Ea = 81 ± 1 kcal/mol

C/[CH:1]=C/C(N)=[O:2].PCC1C[C:4]1=[CH2:3] → C[C@H:1]1C=C(N)[O:2][CH2:3][C@:4]12C[C@H]2CP ([4+2] cycloaddition): formed C1–C4, O2–C3; ΔE -23 ± 1 kcal/mol; Ea = 32 ± 1 kcal/mol

C/[CH:1]=[CH:2]/C(N)=O.PCC1C(=[CH2:3])[CH2:4]1 → C[C@@H:1]([CH2:2]C(N)=O)[CH2:3]C1=[CH:4][C@@H]1CP (addition): broken C4–H5; formed C1–C3, C2–H5; ΔE -10 ± 1 kcal/mol; Ea = 41 ± 1 kcal/mol

C/[CH:1]=[CH:2]/C(N)=O.PCC1C(=[CH2:3])[CH2:4]1 → C[CH2:1][C@H:2](C(N)=O)[CH2:3]C1=[CH:4][C@@H]1CP (addition): broken C4–H5; formed C1–H5, C2–C3; ΔE -10 ± 1 kcal/mol; Ea = 44 ± 1 kcal/mol

CCC(CN(O)[CH:2]=[CH2:1])[OH:3] → CC[C@@H]1CN(O)[C@@H:2]([CH3:1])[O:3]1 (rearrangement): broken O3–H4; formed C1–H4, C2–O3; ΔE -13 ± 1 kcal/mol; Ea = 48 ± 1 kcal/mol

CCC(CN(O)[CH:2]=[CH2:1])[OH:3] → CC[C@@H]1CN(O)[C@H:2]([CH3:1])[O:3]1 (rearrangement): broken O3–H4; formed C1–H4, C2–O3; ΔE -14 ± 1 kcal/mol; Ea = 51 ± 1 kcal/mol

C=CN(O)[CH2:1][CH:2](CC)[OH:3] → C=CN(O)/[CH:1]=[CH:2]/CC.[OH2:3] (loss of water): broken C1–H4, C2–O3; formed O3–H4; ΔE 13 ± 1 kcal/mol; Ea = 74 ± 1 kcal/mol

C=C[N:1]([OH:2])[CH2:3]C(CC)[OH:4] → C=C/[N:1]=[CH:3]/C(CC)[OH:4].[OH2:2] (loss of water): broken N1–O2, C3–H5, O4–H6; formed O2–H6, O4–H5; ΔE -28 ± 1 kcal/mol; Ea = 78 ± 1 kcal/mol